Calculated reaction path (gas phase, electronic energies; ±3 kJ/mol)

CC[C@@H](C)[C@H](NN)ON → CCC(C)/C=N/N.NO

Start (Å)
C 2.281 0.100 1.118
C 1.551 1.251 0.435
C 0.492 0.865 -0.604
C 1.052 -0.007 -1.722
C -0.745 0.241 0.042
N -0.578 -1.145 0.364
N -1.390 -1.550 1.464
O -1.793 0.495 -0.912
N -3.019 -0.106 -0.467
H 3.017 0.489 1.821
H 1.591 -0.546 1.656
H 2.812 -0.518 0.394
H 2.286 1.886 -0.067
H 1.076 1.877 1.194
H 0.136 1.797 -1.049
H 0.304 -0.168 -2.498
H 1.372 -0.976 -1.342
H 1.917 0.472 -2.179
H -0.984 0.745 0.981
H -0.754 -1.704 -0.464
H -2.339 -1.729 1.156
H -0.986 -2.394 1.842
H -3.577 0.673 -0.128
H -3.455 -0.392 -1.336

Saddle point (Å), 206 kJ/mol above the start
C 2.605 0.297 1.153
C 1.743 1.386 0.529
C 0.578 0.860 -0.332
C 1.016 -0.005 -1.504
C -0.427 0.196 0.539
N -0.652 -1.064 0.532
N -1.774 -1.564 1.198
O -2.013 -0.214 -1.399
N -3.286 -0.423 -0.768
H 3.375 0.734 1.786
H 2.010 -0.376 1.772
H 3.105 -0.301 0.393
H 2.358 2.023 -0.108
H 1.340 2.030 1.315
H 0.048 1.725 -0.734
H 0.140 -0.290 -2.085
H 1.548 -0.902 -1.179
H 1.700 0.558 -2.137
H -0.982 0.761 1.276
H -0.311 -1.579 -0.273
H -2.581 -1.283 0.568
H -1.684 -2.571 1.221
H -3.693 0.493 -0.594
H -3.897 -0.836 -1.471

Product (Å), 5 kJ/mol from the start
C 2.585 0.387 1.422
C 1.784 1.559 0.870
C 0.624 1.142 -0.048
C 1.091 0.407 -1.296
C -0.386 0.373 0.747
N -0.825 -0.760 0.378
N -1.815 -1.286 1.295
O -1.897 -1.516 -2.105
N -3.208 -1.289 -1.566
H 3.356 0.736 2.107
H 1.943 -0.305 1.968
H 3.076 -0.172 0.628
H 2.440 2.224 0.307
H 1.382 2.146 1.699
H 0.122 2.066 -0.356
H 0.265 0.238 -1.985
H 1.511 -0.565 -1.045
H 1.852 0.992 -1.810
H -0.750 0.805 1.680
H -1.328 -1.335 -1.335
H -2.667 -1.300 0.731
H -1.573 -2.268 1.385
H -3.578 -0.519 -2.113
H -3.735 -2.105 -1.857

Changing bonds at start, saddle and product (Å; atoms numbered as listed): C5–O8 1.44, 2.54, 3.74; N6–H20 1.01, 1.01, 1.88; O8–H20 2.47, 2.46, 0.97


C[C@]1(N)C[C@@H]1/N=C/ON → C=C(N)C/C=N/CON

Start (Å)
C 1.086 -0.862 1.340
C -0.265 -0.198 1.356
N -0.631 0.559 2.528
C -1.417 -0.877 0.679
C -0.822 0.371 0.077
N -0.066 0.226 -1.122
C -0.167 1.151 -1.973
O 0.496 1.169 -3.148
N 1.336 0.031 -3.371
H 1.157 -1.582 2.156
H 1.877 -0.121 1.473
H 1.260 -1.377 0.399
H 0.086 1.242 2.742
H -0.702 -0.055 3.330
H -2.389 -0.788 1.139
H -1.212 -1.799 0.156
H -1.398 1.284 0.197
H -0.779 2.048 -1.883
H 0.690 -0.757 -3.395
H 1.833 -0.095 -2.491

Saddle point (Å), 217 kJ/mol above the start
C 0.922 -0.380 0.951
C -0.406 -0.420 1.411
N -0.824 0.417 2.446
C -1.511 -1.038 0.598
C -1.376 0.103 -0.354
N -0.497 -0.000 -1.326
C 0.400 1.016 -1.352
O 1.265 1.134 -2.411
N 1.721 -0.126 -2.912
H 1.670 -0.065 1.672
H 1.010 0.511 -0.125
H 1.220 -1.215 0.327
H -0.078 0.801 3.000
H -1.559 0.034 3.019
H -2.450 -1.106 1.143
H -1.231 -1.981 0.139
H -1.638 1.083 0.052
H 0.123 2.017 -1.011
H 0.892 -0.719 -2.909
H 2.316 -0.495 -2.171

Product (Å), 5 kJ/mol from the start
C 0.771 -1.646 2.396
C -0.278 -0.887 2.060
N -0.841 0.079 2.904
C -0.881 -0.916 0.683
C -0.522 0.312 -0.099
N 0.043 0.233 -1.231
C 0.368 1.481 -1.888
O 0.028 1.427 -3.249
N 0.788 0.438 -3.939
H 1.201 -1.607 3.387
H 1.445 1.651 -1.775
H 1.224 -2.300 1.669
H -0.526 0.013 3.858
H -1.848 0.116 2.862
H -1.972 -0.966 0.770
H -0.544 -1.793 0.136
H -0.759 1.276 0.364
H -0.187 2.331 -1.484
H 0.701 -0.405 -3.376
H 1.760 0.734 -3.859

Bond lengths, start to saddle to product (Å; atoms in order): C1–H11 1.09, 1.40, 5.36; C2–C5 1.51, 2.08, 2.48; C7–H11 4.20, 1.46, 1.10